Lowest calculated barriers found (gas phase, electronic energies; relative to separate molecules; ±4 kJ/mol)

# O/C=C1\C2SN12.O=c1ccso1
* O=C[C@@]1([C@]2(O)C=CSO2)[C@@H]2SN21, activation energy 109 kJ/mol, reaction energy -36 kJ/mol  (addition)
* O=C[C@@]1([C@H]2CC(=O)OS2)[C@@H]2SN21, activation energy 114 kJ/mol, reaction energy -151 kJ/mol  (addition)
* O[C@@]1(O/C=C2\[C@@H]3SN23)C=CSO1, activation energy 137 kJ/mol, reaction energy 28 kJ/mol  (addition)